Lowest calculated barriers found (electronic energies, gas phase; products apart; from a machine-learned potential)

**CN(O)C[SiH](N)/C(O)=C\O**
→ C=NC.N[SiH](O)/C(O)=C\O: Ea = 122 ± 3 kJ/mol   ΔE -199 ± 3 kJ/mol
→ CN(O)C[Si@H](N)[C@H](O)C=O: Ea = 174 ± 3 kJ/mol   ΔE -24 ± 3 kJ/mol
→ CN1C[Si@H](N)[C@](O)(CO)O1: Ea = 206 ± 3 kJ/mol   ΔE -28 ± 3 kJ/mol
→ C/N=C/[SiH](N)/C(O)=C\O.O: Ea = 233 ± 3 kJ/mol   ΔE -85 ± 3 kJ/mol  (loss of water)
→ C/N=C\[SiH](N)/C(O)=C\O.O: Ea = 260 ± 3 kJ/mol   ΔE -63 ± 3 kJ/mol  (loss of water)

---

**CC1=C(N(C)C)C(Cl)=C(N)C1**
→ CC1C=C(N)C(Cl)=C1N(C)C: Ea = 152 ± 3 kJ/mol   ΔE -1 ± 3 kJ/mol  ([1,5] hydrogen shift)
→ CC1=CC(N)C(Cl)=C1N(C)C: Ea = 162 ± 3 kJ/mol   ΔE 31 ± 3 kJ/mol  ([1,5] hydrogen shift)
→ C/N=C1/C(Cl)=C(N)CC1(C)C: Ea = 293 ± 9 kJ/mol   ΔE -66 ± 3 kJ/mol  ([1,3] shift of a group)

---

**C[C@H](C1=CC1)[C@H](N)O**
→ CC=C1CC1.NC=O: Ea = 159 ± 2 kJ/mol   ΔE -52 ± 2 kJ/mol
→ CC(C=O)C1=CC1.N: Ea = 174 ± 2 kJ/mol   ΔE 50 ± 2 kJ/mol  (loss of ammonia)
→ CC=C1CC1.N=CO: Ea = 200 ± 2 kJ/mol   ΔE -7 ± 2 kJ/mol
→ CC(C=N)C1=CC1.O: Ea = 243 ± 2 kJ/mol   ΔE 61 ± 2 kJ/mol  (loss of water)
→ C/C(=C\N)C1=CC1.O: Ea = 248 ± 2 kJ/mol   ΔE 33 ± 2 kJ/mol  (loss of water)
→ C[C@H]1[C@@H](O)NC12CC2: Ea = 271 ± 2 kJ/mol   ΔE -64 ± 2 kJ/mol
→ C/C(=C1\[CH-]C1)C([NH3+])O: Ea = 286 ± 2 kJ/mol   ΔE 210 ± 2 kJ/mol  ([1,3] hydrogen shift)

---

**NC(Cl)(Cl)SC1C=NC1**
→ Cl.N=C(Cl)SC1C=NC1: Ea = 121 ± 3 kJ/mol   ΔE 18 ± 3 kJ/mol  (loss of hydrogen chloride)
→ C=N/C=C/SC(N)(Cl)Cl: Ea = 123 ± 3 kJ/mol   ΔE -26 ± 3 kJ/mol  (ring opening)
→ C#N.C=CSC(N)(Cl)Cl: Ea = 251 ± 9 kJ/mol   ΔE -3 ± 3 kJ/mol  (retro-[2+2] cycloaddition)